Calculated start, saddle point and product (electronic energies, gas phase; ±3 kJ/mol)

C=CN(OC=O)C(C)C → C=CN=C(C)C.O=CO (loss of formic acid)

20
reactant, positions in Å
C -2.556 0.736 -0.928
C -1.669 -0.050 -0.315
N -0.295 -0.122 -0.559
O 0.151 0.998 -1.316
C 0.212 2.178 -0.652
O -0.013 2.363 0.504
C 0.599 -0.486 0.561
C 2.048 -0.314 0.139
C 0.341 -1.946 0.908
H -3.599 0.635 -0.679
H -2.274 1.461 -1.674
H -1.992 -0.778 0.413
H 0.530 2.937 -1.375
H 0.395 0.146 1.427
H 2.320 0.729 0.002
H 2.238 -0.849 -0.790
H 2.690 -0.726 0.916
H -0.685 -2.133 1.216
H 0.566 -2.579 0.051
H 0.989 -2.231 1.735

20
transition state, 157 kJ/mol above the reactant
C -1.075 -2.623 0.586
C -0.937 -1.286 0.608
N 0.084 -0.743 -0.136
O 1.432 -0.801 1.461
C 1.937 0.340 1.676
O 1.274 1.403 1.721
C 0.001 0.606 -0.497
C 0.959 0.908 -1.636
C -1.399 1.192 -0.692
H -1.890 -3.107 1.102
H -0.367 -3.222 0.033
H -1.610 -0.653 1.174
H 3.031 0.390 1.787
H 0.416 1.143 0.444
H 1.943 0.497 -1.413
H 0.606 0.464 -2.567
H 1.053 1.984 -1.778
H -1.295 2.228 -1.000
H -1.996 1.174 0.215
H -1.932 0.650 -1.476

20
product, -178 kJ/mol relative to the reactant
C -1.020 -1.771 1.521
C -1.290 -0.779 0.669
N -0.252 -0.036 0.082
O 2.274 -2.196 1.761
C 2.928 -1.418 1.113
O 2.458 -0.438 0.360
C -0.533 0.919 -0.731
C 0.582 1.691 -1.362
C -1.930 1.330 -1.122
H -1.829 -2.335 1.961
H -0.002 -2.028 1.779
H -2.314 -0.538 0.409
H 4.022 -1.441 1.075
H 1.458 -0.410 0.374
H 1.554 1.331 -1.043
H 0.507 1.617 -2.448
H 0.486 2.749 -1.110
H -1.898 2.195 -1.777
H -2.530 1.580 -0.248
H -2.436 0.522 -1.650

Changing bonds at start, saddle and product (Å; atoms numbered as listed): N3-O4 1.42, 2.09, 3.72; C7-H14 1.09, 1.16, 2.64; O6-H14 2.44, 1.56, 1.00